Computed reactant, transition state and product (electronic energies, gas phase; machine-learned potential, ±3 kJ/mol)

C[C@@H]1CCC[C@H](C(N)=O)C1 → C[C@@H]1CCC[C@H](C(=N)O)C1 ([1,3] hydrogen shift)

Start (Å)
C 1.68 2.32 0.32
C 1.20 0.91 -0.00
C 1.00 0.72 -1.50
C 0.49 -0.69 -1.82
C -0.80 -0.98 -1.08
C -0.62 -0.80 0.43
C -1.94 -1.02 1.14
N -1.95 -1.97 2.11
O -2.94 -0.37 0.87
C -0.10 0.60 0.74
H 0.94 3.05 0.02
H 1.87 2.44 1.39
H 2.61 2.54 -0.21
H 1.96 0.19 0.33
H 1.93 0.92 -2.03
H 0.27 1.45 -1.86
H 0.34 -0.80 -2.90
H 1.25 -1.42 -1.53
H -1.14 -2.00 -1.29
H -1.59 -0.30 -1.41
H 0.11 -1.53 0.79
H -2.80 -2.13 2.62
H -1.13 -2.50 2.34
H -0.87 1.32 0.45
H 0.05 0.71 1.82

Saddle point (Å), 189 kJ/mol above the start
C 1.53 1.13 -2.15
C 0.84 0.97 -0.80
C 1.83 0.54 0.28
C 1.15 0.34 1.63
C 0.00 -0.66 1.52
C -1.00 -0.22 0.45
C -2.09 -1.23 0.32
N -3.38 -1.10 0.49
O -1.87 -2.46 0.00
C -0.30 -0.03 -0.90
H 0.83 1.46 -2.91
H 2.34 1.86 -2.09
H 1.96 0.19 -2.47
H 0.42 1.94 -0.50
H 2.30 -0.40 -0.03
H 2.63 1.28 0.37
H 0.75 1.30 1.98
H 1.86 0.00 2.37
H 0.39 -1.64 1.24
H -0.50 -0.78 2.48
H -1.45 0.73 0.75
H -3.18 -2.36 0.16
H -3.84 -0.24 0.74
H 0.09 -1.00 -1.22
H -1.02 0.29 -1.65

Product (Å), 47 kJ/mol from the start
C 1.49 1.14 -2.14
C 0.80 0.97 -0.80
C 1.79 0.54 0.28
C 1.10 0.34 1.63
C -0.04 -0.65 1.52
C -1.05 -0.21 0.46
C -2.19 -1.18 0.35
N -3.43 -0.97 0.52
O -1.78 -2.42 0.00
C -0.35 -0.03 -0.89
H 0.79 1.46 -2.91
H 2.30 1.86 -2.08
H 1.92 0.19 -2.47
H 0.39 1.94 -0.50
H 2.26 -0.40 -0.03
H 2.59 1.28 0.37
H 0.72 1.31 1.98
H 1.82 0.00 2.38
H 0.34 -1.63 1.24
H -0.54 -0.77 2.49
H -1.48 0.75 0.76
H -2.58 -2.95 -0.05
H -3.60 -0.00 0.77
H 0.04 -1.00 -1.21
H -1.06 0.30 -1.64

Bond lengths, start to saddle to product (Å; atoms in order): N8–H22 1.00, 1.32, 2.23; O9–H22 2.49, 1.32, 0.96


FC(S)C(=S)Cl → F[C@@H]1S[C@@]1(S)Cl

Start (Å)
F 1.62 -0.71 -0.38
C 0.27 -0.53 -0.38
S -0.25 0.61 -1.68
C -0.19 -0.02 0.97
S 0.71 0.80 2.00
Cl -1.85 -0.44 1.26
H -0.21 -1.48 -0.60
H 0.27 1.69 -1.09

Saddle point (Å), 145 kJ/mol above the start
F 1.40 -1.03 -0.58
C 0.10 -0.55 -0.61
S -0.12 0.93 -1.56
C -0.29 -0.03 0.73
S 0.57 1.21 1.45
Cl -1.56 -0.79 1.55
H -0.55 -1.35 -0.92
H 0.84 1.54 0.04

Product (Å), 24 kJ/mol from the start
F 1.45 -0.76 -0.78
C 0.11 -0.71 -0.64
S -0.76 0.70 -1.34
C -0.44 0.21 0.38
S 0.62 1.16 1.45
Cl -1.81 -0.37 1.31
H -0.34 -1.69 -0.78
H 1.55 1.39 0.51

Bond lengths, start to saddle to product (Å; atoms in order): S3–H8 1.34, 1.96, 3.04; S3–C4 2.73, 2.48, 1.81; S5–H8 3.25, 1.47, 1.34


N[C@H](CCCl)CO[C@@H](O)CS → NC(CO)CCCl.O=CCS

Start (Å)
N 1.52 -1.14 0.54
C 0.78 -0.52 -0.57
C 1.55 -0.55 -1.89
C 0.84 0.06 -3.08
Cl -0.73 -0.72 -3.39
C 0.42 0.91 -0.20
O -0.04 1.09 1.13
C -1.18 0.32 1.46
O -0.82 -0.87 2.09
C -2.01 1.14 2.42
S -3.56 0.32 2.87
H 1.92 -2.02 0.24
H 2.28 -0.55 0.84
H -0.14 -1.10 -0.70
H 1.80 -1.59 -2.12
H 2.50 -0.02 -1.75
H 1.43 -0.06 -3.98
H 0.64 1.12 -2.93
H 1.30 1.55 -0.28
H -0.33 1.28 -0.90
H -1.75 0.12 0.55
H 0.04 -1.15 1.71
H -1.42 1.35 3.31
H -2.30 2.08 1.95
H -2.98 -0.81 3.31

Saddle point (Å), 194 kJ/mol above the start
N 1.91 -1.11 0.52
C 1.02 -0.51 -0.47
C 1.63 -0.45 -1.87
C 0.78 0.21 -2.94
Cl -0.83 -0.56 -3.08
C 0.63 0.88 0.03
O 0.02 0.82 1.32
C -1.41 0.05 1.41
O -0.93 -0.99 2.05
C -2.32 0.99 2.17
S -3.92 0.17 2.41
H 1.79 -2.11 0.56
H 2.88 -0.91 0.31
H 0.11 -1.11 -0.51
H 1.87 -1.46 -2.18
H 2.57 0.11 -1.82
H 1.25 0.12 -3.92
H 0.60 1.26 -2.74
H 1.52 1.51 0.13
H -0.07 1.37 -0.64
H -1.72 -0.07 0.36
H 0.16 -0.21 1.85
H -1.87 1.24 3.13
H -2.52 1.90 1.60
H -3.40 -0.93 2.97

Product (Å), 31 kJ/mol from the start
N 1.74 -0.58 0.57
C 0.96 -0.10 -0.57
C 1.70 -0.28 -1.89
C 0.99 0.30 -3.10
Cl -0.63 -0.44 -3.32
C 0.60 1.36 -0.31
O 0.09 1.50 1.01
C -1.69 -0.77 1.55
O -0.92 -1.70 1.68
C -2.23 0.02 2.71
S -4.03 -0.15 2.76
H 1.40 -1.48 0.89
H 2.72 -0.65 0.36
H 0.04 -0.67 -0.61
H 1.89 -1.34 -2.06
H 2.67 0.22 -1.83
H 1.54 0.10 -4.02
H 0.83 1.37 -3.01
H 1.49 1.99 -0.44
H -0.18 1.71 -0.99
H -2.08 -0.47 0.56
H 0.69 0.95 1.53
H -1.77 -0.29 3.64
H -2.03 1.08 2.52
H -4.04 -1.46 3.01

Bond lengths, start to saddle to product (Å; atoms in order): O7–C8 1.41, 1.63, 2.94; O9–H22 0.98, 1.36, 3.10; O7–H22 2.31, 1.16, 0.97